Isomers, calculated energies in kJ/mol (electronic energies, gas phase; best shapes found; ±3 kJ/mol)

| isomer | energy |
|---|---|
| C=CCC#CC(N)ON | 0 |
| CC1CC1=C=C(N)ON | 61 |
| C=C[C@@H]1C=C1[C@@H](N)ON | 65 |
| C=CCC#C[C-](N)O[NH3+] | 268 |